Calculated relative energies of isomers, kJ/mol (electronic energies, gas phase; best shapes found; from a machine-learned potential, ±3 kJ/mol)

| isomer | energy |
|---|---|
| ClC1=[NH+][BH-](Br)CC1 | 0 |
| Cl[BH-]1CCC(Br)=[NH+]1 | 0 |
| Cl[C@H]1CBN[C@H]1Br | 24 |
| ClC1(Br)CCBN1 | 26 |

| isomer | energy |
|---|---|
| NCNC(=O)NCC=O | 0 |
| NCNC(=O)/N=C/CO | 26 |
| NCNC(=O)NC1CO1 | 81 |
| NC/N=C(\O)NC1CO1 | 136 |
| NC/N=C(/O)NC1CO1 | 155 |
| NC[NH2+]/C([O-])=N/C1CO1 | 204 |